C1=CC1 with 6 partners: lowest computed barriers found (electronic energies, gas phase; reactants and products apart; closed-shell steps only)

| partner | products | barrier (kcal/mol) | reaction energy (kcal/mol) |
|---|---|---|---|
| phenol | OC1=C[C@@H]2C=C[C@H]1[C@@H]1C[C@H]21 | 23.4 ± 0.4 | -21.4 ± 0.5 |
| formaldehyde oxide | C1=COC1.C=O | 22.8 ± 0.2 | -107.9 ± 0.2 |
| 2-methoxybutadiene | COC1=CC[C@@H]2C[C@@H]2C1 | 13.5 ± 0.4 | -70.9 ± 0.4 |
| hydroxylamine | NOC1CC1 | 41.0 ± 0.4 | -42.0 ± 0.3 |
| nitrone | CN1C[C@@H]2C[C@@H]2O1 | 5.9 ± 0.5 | -54.2 ± 0.5 |
| nitric acid | O=[N+]([O-])OC1CC1 | 21.3 ± 0.6 | -42.7 ± 0.5 |